Loss of ammonia, calculated (electronic energies, gas phase; closed-shell steps only; from a machine-learned potential, ±2 kJ/mol)

(barrier; kJ/mol)
CCN(O)C(C)(N)O → CCN(O)C(C)=O.N: 174
CCN(C)CC(N)O → CCN(C)CC=O.N: 175
NC1([SiH3])CCC=N1 → N.[SiH3]C1=NC=CC1: 213
C[C@]1(N)CC(=O)[C@]1(C)Br → CC1=CC(=O)C1(C)Br.N: 229
CC(N)(CO)NC(N)=O → CC1(N)COC(=O)N1.N: 235
CC(N)(N)[Si](C)(C)C → CC(=N)[Si](C)(C)C.N: 236
N[C@H]1CC(=C=O)[C@H](Br)C1 → N.O=C=C1CC=CC1Br: 262
CCN(C)CC(N)O → CCN(C)/C=C\O.N: 286
C=C(CC)CC(C)(C)N → C=C(C=C(C)C)CC.N: 288
CCC(N)(C=N)C(C)(C)F → C/C=C(\C=N)C(C)(C)F.N: 307
C[C@]1(N)COC[C@@H]1N → CC1(N)C=COC1.N: 325
CCC(N)(N)OCN → C/C=C(\N)OCN.N: 330